Isomers, calculated energies in kcal/mol (gas phase, electronic energies; best shapes found; from a machine-learned potential, ±0.7 kcal/mol)

| isomer | energy |
|---|---|
| C=C=C=NC(C)(C)C(=O)S | 0.0 |
| CC#CN1CC1(C)C(=O)S | 9.9 |
| CC#CN1CC1(C)C(O)=S | 12.4 |

| isomer | energy |
|---|---|
| CCSc1scnc1F | 0.0 |
| C[C@H]1S[C@@]2(F)SC=N[C@@H]12 | 10.4 |
| FC1=C(/N=C\S)CCS1 | 20.9 |
| CC/C(=N/C=S)C(F)=S | 27.6 |
| CCSC(F)=C=NC=S | 53.5 |
| CCSS/C=N\C#CF | 66.9 |

| isomer | energy |
|---|---|
| O[C@H]1C[C@H](Cl)CO1 | 0.0 |
| O=CCC(Cl)CO | 6.1 |
| O/C=C/C(Cl)CO | 13.3 |

| isomer | energy |
|---|---|
| O=C1N[C@H](O)C[C@H]1COC(F)(F)F | 0.0 |
| NC(=O)C(CC=O)COC(F)(F)F | 5.3 |
| N=C1O[C@H](O)C[C@@H]1COC(F)(F)F | 16.6 |
| N=C(O)C(CC=O)COC(F)(F)F | 19.9 |
| N/C(O)=C(\CC=O)COC(F)(F)F | 28.4 |
| [NH3+]/C([O-])=C(\CC=O)COC(F)(F)F | 43.7 |

| isomer | energy |
|---|---|
| CCC12CCN=C(COS1)O2 | 0.0 |
| C=NC(=C)COSC(=O)CC | 5.2 |
| CCC(=O)SOCC1=NCC1 | 8.0 |
| CCC(=O)SO/C=C1\CCN1 | 13.2 |
| C/C=C(/O)SOCC1=NCC1 | 25.6 |

| isomer | energy |
|---|---|
| C1C[C@H]2CCS[C@@H]2C1 | 0.0 |
| C=C1CCSC1CC | 8.5 |
| C[C@H]1[C@@H]2SCC[C@]12C | 13.9 |
| CC/C=C(\C)CC=S | 24.8 |
| C=CC(=C)C(S)CC | 25.5 |